Calculated reaction energies (gas phase, no zero-point energy; products apart; ±0.6 kcal/mol)

reactant: CC(Cl)c1[n:1]c(=[O:2])[o:3][o:4]1
product: CC(Cl)C([N:1]1C(=[O:3])[O:2]1)=[O:4]
bonds: broken O3-O4; formed N1-O2
reaction energy: 6.4 kcal/mol

reactant: C[CH:1](Cl)[c:2]1[n:3][c:4](=O)[o:5][o:6]1
product: C[CH:1](Cl)[N:3]=[C:2]=[O:6].O=[C:4]=[O:5]
bonds: broken C1-C2, N3-C4, O5-O6; formed C1-N3
reaction energy: -70.7 kcal/mol

reactant: O=c1nc([CH:2]([CH3:1])[Cl:3])oo1
product: O=c1nc([CH:2]=[CH2:1])oo1.[ClH:3]
bonds: broken C1-H4, C2-Cl3; formed Cl3-H4
reaction energy: 14.8 kcal/mol

reactant: C[CH:1](Cl)c1ooc(=O)[n:2]1
product: C/[C:1](Cl)=C1/OOC(=O)[NH:2]1
bonds: broken C1-H3; formed N2-H3
reaction energy: 12.5 kcal/mol

reactant: CN(C(Br)=[CH2:1])C1[CH2:2][S:3]1
product: C[N+]1=C(Br)[CH2:1][CH2:2]C1[S-:3]
bonds: broken C2-S3; formed C1-C2
reaction energy: -3.6 kcal/mol

reactant: C[N:2](C(Br)=[CH2:1])[CH:3]1[CH2:4][S:5]1
product: C/[N:2]=C(\Br)[CH2:1][CH2:4][CH:3]=[S:5]
bonds: broken N2-C3, C4-S5; formed C1-C4
reaction energy: -14.1 kcal/mol

reactant: C=C(Br)N(C)[CH:1]1[CH2:2][S:3]1
product: C=C(Br)N(C)/[CH:1]=[CH:2]\[SH:3]
bonds: broken C1-S3, C2-H4; formed S3-H4
reaction energy: 2.1 kcal/mol

reactant: C=C(Br)N(C)[CH:1]1[CH2:2][S:3]1
product: C=C(Br)N(C)[CH2:1][CH:2]=[S:3]
bonds: broken C1-S3, C2-H4; formed C1-H4
reaction energy: 2.8 kcal/mol

reactant: C=C(Br)N(C)[CH:1]1[CH2:2][S:3]1
product: C=C(Br)N(C)[C:1](=[CH2:2])[SH:3]
bonds: broken C1-H4, C2-S3; formed S3-H4
reaction energy: 1.0 kcal/mol

reactant: C[N:2](C(Br)=[CH2:1])[CH:3]1S[CH2:4]1
product: C/[N:2]=C(\Br)[CH3:1].S1[CH:3]=[CH:4]1
bonds: broken N2-C3, C4-H5; formed C1-H5
reaction energy: 40.9 kcal/mol